Calculated reactions, lowest barriers found (gas phase, electronic energies; reactants and products apart; closed-shell steps only; from a machine-learned potential)

From CC1=C(N)CC(Br)CC1
* C[C@@]1(Br)CC[C@H]2C[C@]21N, energy change 11.1 ± 0.6 kcal/mol, barrier 51.5 ± 0.6 kcal/mol
* Br.CC1=C(N)C=CCC1, energy change 21.2 ± 0.7 kcal/mol, barrier 51.8 ± 0.7 kcal/mol  (loss of hydrogen bromide)
* C=C1CCC(Br)CC1=N.[H][H], energy change 35.7 ± 0.6 kcal/mol, barrier 66.9 ± 0.7 kcal/mol  (loss of hydrogen)
* C[C@@H]1CC[C@@H](Br)CC1=N, energy change -1.9 ± 0.6 kcal/mol, barrier 77.5 ± 0.6 kcal/mol
* CC(=C=N)CCC(C)Br, energy change 28.0 ± 0.6 kcal/mol, barrier 111.1 ± 0.6 kcal/mol

---

From CC(=O)/[O+]=C\C[SiH3]
* CC(=[OH+])O/C=C\[SiH3], energy change 3.8 ± 0.5 kcal/mol, barrier 21.3 ± 0.5 kcal/mol  ([1,5] hydrogen shift)

---

From CCCCC=N.O=C=C(Br)OP
* CCCC(C=N)/C([O-])=C(/Br)[OH+]P, energy change 24.9 ± 0.8 kcal/mol, barrier 53.0 ± 0.9 kcal/mol  (addition)
* C[C@@H](CCC=N)[C@@](Br)([C]O)OP, energy change 5.0 ± 0.8 kcal/mol, barrier 69.8 ± 0.9 kcal/mol  (addition)

---

From CCCC(=N)C(O)CSS
* C=C.C=C(N)C(O)CSS, energy change 27.1 ± 0.7 kcal/mol, barrier 56.0 ± 0.7 kcal/mol  (loss of ethylene)
* CC/C=C(/N)C(O)CSS, energy change 1.9 ± 0.7 kcal/mol, barrier 71.8 ± 0.7 kcal/mol  ([1,3] hydrogen shift)
* CCCC(=N)/C=C/SS.O, energy change 11.8 ± 0.7 kcal/mol, barrier 72.8 ± 0.7 kcal/mol  (loss of water)
* CCC/C(N)=C(\O)CSS, energy change 2.3 ± 0.7 kcal/mol, barrier 86.8 ± 0.7 kcal/mol  ([1,3] hydrogen shift)
* CCCC(=N)C=O.CSS, energy change 15.9 ± 0.7 kcal/mol, barrier 95.3 ± 0.7 kcal/mol
* CCC.N#CC(O)CSS, energy change 11.4 ± 0.7 kcal/mol, barrier 106.7 ± 2.1 kcal/mol

---

From FC1BC1
* C=CBF, energy change -73.6 ± 0.3 kcal/mol, barrier 13.8 ± 0.3 kcal/mol
* BC(=C)F, energy change -21.1 ± 0.3 kcal/mol, barrier 27.0 ± 0.3 kcal/mol
* B/C=C/F, energy change -24.6 ± 0.3 kcal/mol, barrier 40.0 ± 0.3 kcal/mol
* B1C=C1.F, energy change -9.8 ± 0.3 kcal/mol, barrier 47.7 ± 0.3 kcal/mol  (loss of hydrogen fluoride)

---

From N=C=C1COC1.OC#CCC=S
* N#CC1(/C(O)=C/CC=S)COC1, energy change -79.5 ± 0.8 kcal/mol, barrier 15.2 ± 0.9 kcal/mol  (addition)
* N=CC1(C(=C=O)CC=S)COC1, energy change -64.7 ± 0.9 kcal/mol, barrier 25.2 ± 0.8 kcal/mol  (addition)
* N=C(S/C=C/C#CO)C1COC1, energy change -42.8 ± 0.8 kcal/mol, barrier 27.7 ± 0.9 kcal/mol  (addition)